[1,3] shift of a group, calculated (gas phase, electronic energies; closed-shell steps only)

reaction energy, barrier in kJ/mol
S=C1CCNCO1 → O=C1CCNCS1: -48 ± 2, 116 ± 2
C/C=C1/C(=O)C1F → C[C@@H]1C(=C=O)[C@H]1F: -66 ± 2, 132 ± 9
C#C[C@@]1(CC)C[Si@@H]1C → CCC1=C=C[SiH](C)C1: 0 ± 2, 135 ± 2
CB(O)C(F)C=N → CB(O)N/C=C\F: -97 ± 2, 177 ± 2
C=CC([SiH3])=C=O → O=C=C=CC[SiH3]: +88 ± 2, 219 ± 2
CO/C=C1/COC(F)=C1Cl → CC1(C=O)COC(F)=C1Cl: -85 ± 3, 232 ± 9
C/C(Br)=C(\F)SO → CC(O)(Br)C(F)=S: -97 ± 2, 239 ± 2
CC#CC(O)(F)N(C)C#N → CC(=C=C(O)F)N(C)C#N: +14 ± 3, 254 ± 3
CCC1CC=CS1 → CC[C@@H]1C[C@H]1C=S: +90 ± 2, 290 ± 9
NOC1=NC(N)CC1 → N/C=N\C1(ON)CC1: +119 ± 2, 354 ± 9